Partners for CC(=O)C(C)=O: lowest calculated barriers found (gas phase, no zero-point energy; relative to separate molecules; closed-shell steps only; machine-learned potential)

| partner | products | barrier (kcal/mol) | reaction energy (kcal/mol) |
|---|---|---|---|
| water | CC(=O)C(C)(O)O | 33.1 ± 0.3 | -10.8 ± 0.3 |
| pyrrole | CC(=O)[C@]1(C)O[C@H]2C=C[C@@H]1N2 | 27.4 ± 0.8 | 13.0 ± 0.8 |
| trimethylphosphine | CC(=O)C(C)(O)CP(C)C | 74.7 ± 0.7 | -14.8 ± 0.7 |
| 1-methoxybutadiene | C=C(OC(C)/C=C/OC)C(C)=O | 36.1 ± 0.5 | -0.8 ± 0.5 |
| 2-methoxybutadiene | COC1=CCOC(C)(C(C)=O)C1 | 21.2 ± 0.5 | -23.1 ± 0.5 |
| phosphaethene | C=C(OPC)C(C)=O | 22.5 ± 0.6 | -25.1 ± 0.6 |
| methanethiol | CSC(C)(O)C(C)=O | 36.2 ± 0.6 | -16.8 ± 0.6 |
| imidazole | CC(=O)[C@](C)(O)[C@H]1C=NC=N1 | 35.7 ± 0.8 | 0.7 ± 0.8 |
| phenol | CC(=O)[C@](C)(O)[C@@H]1C=CC=CC1=O | 21.9 ± 0.5 | 3.1 ± 0.5 |